Loss of carbon monoxide, calculated reaction energy and barrier (electronic energies, gas phase; products apart; closed-shell steps only)

reaction energy, barrier in kcal/mol
- CC[C@@H](F)C[C@@H](C=O)CO → CCC(F)CCCO.[C-]#[O+]: +1.2 ± 0.7, 90.2 ± 0.7
- C=C(Cl)C(=C=C=O)CO → C=C(Cl)C1=COC1.[C-]#[O+]: +2.3 ± 0.6, 67.5 ± 2.2
- CCC(=O)SC(=O)Cl → CCC(=O)SCl.[C-]#[O+]: +9.7 ± 0.6, 52.8 ± 0.6
- O=C1OC=C[NH+]2C[BH-]12 → B1CNC=CO1.[C-]#[O+]: -14.7 ± 0.6, 26.4 ± 0.6
- CC(F)(OC=O)C(O)O → CC(O)(F)C(O)O.[C-]#[O+]: +3.4 ± 0.6, 59.3 ± 0.6
- CC1(NS)COC(C=O)=N1 → CC1(NS)CO[C]N1.[C-]#[O+]: +27.7 ± 0.7, 67.6 ± 0.7